Computed barriers and reaction energies (gas phase, no zero-point energy; relative to separate molecules; from a machine-learned potential, ±3 kJ/mol)

C1=CN1[N:2]=[S:1].CC1(O)NC[NH:3]1>>CC1(O)NC[N:3]1[S:1][NH:2]N1C=C1
broken N3–H4; formed S1–N3, N2–H4
ΔE -91 kJ/mol, barrier 111 kJ/mol